Addition, calculated barrier (gas phase, no zero-point energy; relative to separate molecules; closed-shell steps only; from a machine-learned potential)

barrier in kJ/mol
C=CN(C)C.NC(=O)CC(F)F | CC(OC(=N)CC(F)F)N(C)C | 87 ± 4
C=[N+](C)[O-].CS(=O)CC(N)=O | CN(O)CO[S+](C)/C=C(\N)[O-] | 97 ± 3
C=P.CC(=O)NCC#N | C=C(NCC#N)OPC | 120 ± 3
C=CO.CC(=O)NO | C/C(=N/O)OC(C)O | 132 ± 2
C=CCNC(C)=O.C=CO | CC(=O)N/C=C\CCCO | 137 ± 3
C=P.NC(=O)CO | NC(=O)COCP | 169 ± 2
CC(=O)NC(N)=O.Oc1ccccc1 | CC(=O)N[C@](N)(O)[C@@H]1C=CC=CC1=O | 179 ± 4
C1=CCC=C1.CC(=O)NBr | C/C(=N/Br)OC1CC=CC1 | 180 ± 3
C=C1CSNO1.SC/C=C1/CO1 | C=C1CSN(C2(CCS)CO2)O1 | 193 ± 4
C=CC(=C)OC.NC(=O)CCl | CO/C(C)=C/CC(Cl)C(N)=O | 206 ± 3
C=COC.CC(=O)CC(N)=O | COCCOC(=N)CC(C)=O | 242 ± 3
C=CPC(=O)Cl.N=C(N)OCO | C=C/P(=[NH+]/C(N)OCO)=C(/[O-])Cl | 250 ± 4
C=COC.NC(=O)CC1CO1 | COCCOC(=N)CC1CO1 | 254 ± 3
C#CCC(N)=O.CN(C)C | C#CCC(N)(O)CN(C)C | 325 ± 3
C=COC.CC(=O)N[Si](C)(C)C | COCCN(C(C)=O)[Si](C)(C)C | 333 ± 4